Calculated reactions (gas phase, electronic energies; ±0.6 kcal/mol)

reactant: CCC1=C2[C:1](=O)[O:2][C@H:3](C)[C@H:4]12
product: CCC1=[CH:4]C1=[C:1]=O.C[CH:3]=[O:2]
bonds: broken C1–O2, C3–C4
barrier: 52.9 kcal/mol


reactant: C[C@@H]1NCN[C@:2]1([CH2:1]C)[Br:3]
product: CC1NCN/[C:2]1=[CH:1]/C.[BrH:3]
bonds: broken C1–H4, C2–Br3; formed Br3–H4
barrier: 23.1 kcal/mol

reactant: CC[C@:1]1(Br)[NH:2]CN[C@H:3]1C
product: CC/[C:1](Br)=[N:2]/CN[CH2:3]C
bonds: broken C1–C3, N2–H4; formed C3–H4
barrier: 103.3 kcal/mol

reactant: CC[C@:1]1(Br)NC[NH:2][C@H:3]1C
product: CC[CH:1](Br)NC/[N:2]=[CH:3]\C
bonds: broken C1–C3, N2–H4; formed C1–H4
barrier: 108.8 kcal/mol

reactant: C[C@@H]1NC[NH:3][C@@:2]1(Br)[CH2:1]C
product: CC1NC[N:3]=[C:2]1Br.C[CH3:1]
bonds: broken C1–C2, N3–H4; formed C1–H4
barrier: 110.0 kcal/mol